Loss of acetic acid, calculated reaction energy (gas phase, no zero-point energy; products apart; closed-shell steps only; from a machine-learned potential, ±0.4 kcal/mol)

(reaction energy; kcal/mol)
- C/C=C(\O)OC(C)(O)O → CC(=O)O.CCC(=O)O: -28.1
- C/C=C(\O)OC(C)(O)O → CC(=O)O.CC=C(O)O: -1.4
- CC(O)OC(C)(C)C(C)C → CC(=O)O.CC(C)C(C)C: -11.2
- C/C=C/N(C)OC(C)=O → C=N/C=C/C.CC(=O)O: -24.1
- CC(=O)OC1C=COC1 → CC(=O)O.c1ccoc1: -1.9
- C=CCO/C=C/OC(C)=O → C#COCC=C.CC(=O)O: 33.7